Lowest calculated barriers found (electronic energies, gas phase; reactants and products apart; closed-shell steps only)

C=C(F)N(C)C1=C(F)C1
* C=C(F)[C]N(C)C(=C)F, ΔE = -21 ± 3 kJ/mol   barrier 62 ± 3 kJ/mol  (ring opening)
* C[C-](F)/[N+](C)=C1C=C\1F, ΔE = 170 ± 3 kJ/mol   barrier 230 ± 3 kJ/mol  ([1,5] hydrogen shift)
* C/N=C1C=C/1F.C=CF, ΔE = 83 ± 3 kJ/mol   barrier 318 ± 3 kJ/mol

C=[B-]1C[O+]=C1C.FCN1CC1P
* CC1=[O+]C[B-]12CCC(P)N2CF, ΔE = -303 ± 4 kJ/mol   barrier 251 ± 9 kJ/mol
* C=[B-]1C[OH+][C@@]1(C)[C@H](F)N1C[C@H]1P, ΔE = -3 ± 4 kJ/mol   barrier 297 ± 4 kJ/mol  (addition)

CCCN(O)C1NN1C
* CCCN(O)/C=[NH+]/[N-]C, ΔE = 46 ± 3 kJ/mol   barrier 168 ± 3 kJ/mol  (ring opening)
* CCCN(O)C(=N)NC, ΔE = -185 ± 3 kJ/mol   barrier 261 ± 9 kJ/mol

C[C@@H](CO)O[C@H]([SiH3])CO
* CC(CO)O[SiH2]CCO, ΔE = -177 ± 3 kJ/mol   barrier 256 ± 3 kJ/mol
* CC(O)CO.O/C=C/[SiH3], ΔE = 22 ± 3 kJ/mol   barrier 290 ± 3 kJ/mol
* C=CCO.OCC(O)[SiH3], ΔE = 88 ± 3 kJ/mol   barrier 303 ± 3 kJ/mol
* C=C([SiH3])OC(C)CO.O, ΔE = 30 ± 3 kJ/mol   barrier 307 ± 3 kJ/mol  (loss of water)
* C=C(C)OC([SiH3])CO.O, ΔE = 34 ± 3 kJ/mol   barrier 337 ± 3 kJ/mol  (loss of water)
* C=O.CC(CO)OC[SiH3], ΔE = 98 ± 3 kJ/mol   barrier 424 ± 3 kJ/mol  (loss of formaldehyde)
* C=O.CCOC([SiH3])CO, ΔE = 96 ± 3 kJ/mol   barrier 457 ± 3 kJ/mol  (loss of formaldehyde)

C=C1CC2NC2=C(C)SN1
* CC(=S)[C@@]12CC(=N)C[C@@H]1N2, ΔE = -146 ± 3 kJ/mol   barrier 131 ± 3 kJ/mol  ([3,3] sigmatropic shift)
* C=C([NH-])CC1[NH+]=C1C(C)=S, ΔE = 150 ± 9 kJ/mol   barrier 152 ± 9 kJ/mol  (ring opening)
* C=C(N)CC1N=C1C(C)=S, ΔE = -18 ± 3 kJ/mol   barrier 205 ± 3 kJ/mol
* C=C1CCN=C=C(C)SN1, ΔE = -51 ± 3 kJ/mol   barrier 218 ± 3 kJ/mol
* C=C1C/C=N/C=C(/C)SN1, ΔE = -42 ± 3 kJ/mol   barrier 295 ± 3 kJ/mol
* C=C1C/C=N\C=C(/C)SN1, ΔE = -25 ± 3 kJ/mol   barrier 297 ± 3 kJ/mol

ClC1=NN[SiH2]1.N/N=C(/O)CF
* N/N=C(\CF)O[SiH2]N/N=C/Cl, ΔE = -227 ± 3 kJ/mol   barrier 69 ± 3 kJ/mol
* NN(/C(O)=C\F)C1(Cl)NN[SiH2]1, ΔE = -3 ± 3 kJ/mol   barrier 187 ± 3 kJ/mol  (addition)

C[C@@H](S)[C@H](O)C(C)(C)ON
* C=C(C)[C@@H](O)[C@@H](C)S.NO, ΔE = 85 ± 3 kJ/mol   barrier 286 ± 3 kJ/mol
* C/C=C(/O)C(C)(C)ON.S, ΔE = 94 ± 3 kJ/mol   barrier 326 ± 9 kJ/mol  (loss of hydrogen sulfide)
* C/C(S)=C\C(C)(C)ON.O, ΔE = 66 ± 3 kJ/mol   barrier 327 ± 3 kJ/mol  (loss of water)
* CC(C)(C=O)ON.CCS, ΔE = 67 ± 3 kJ/mol   barrier 385 ± 3 kJ/mol

BC(=O)C=C.CCNOO
* C=CC1(OONCC)[BH2-][OH+]1, ΔE = -86 ± 3 kJ/mol   barrier 107 ± 3 kJ/mol